Addition, calculated barrier and reaction energy (gas phase, no zero-point energy; relative to separate molecules; closed-shell steps only)

barrier, reaction energy in kJ/mol
CBC.NC(=O)C1=CC1 → CB(C)[C@H]1C[C@@H]1C(N)=O: 7 ± 3, -279 ± 3
BO.ClCC1=CC1 → OB[C@H]1C[C@@H]1CCl: 20 ± 2, -267 ± 2
NC(=O)C1=CC1.S → N/C(O)=C1\CC1S: 92 ± 2, -58 ± 2
C1=C(c2ccco2)C1.CN → C[NH2+]C1C[C-]1c1ccco1: 116 ± 3, 76 ± 3
CC(=O)C1=CC1.NO → CC(O)(NO)C1=CC1: 127 ± 2, -50 ± 2
C=C(O)SCF.NPC(O)(F)S → C[C@](O)(SCF)S[C@@](O)(F)PN: 133 ± 4, -97 ± 4
C1=C(C2CCC2)C1.F → FC1(C2CCC2)CC1: 154 ± 2, -157 ± 2
C1=CC1.CS → CSC1CC1: 157 ± 2, -212 ± 2
BO.COC(=O)C1=CC1 → BOC(O)(OC)C1=CC1: 161 ± 3, 27 ± 3
Cl.ClCC1=CC1 → ClC[C@H]1C[C@@H]1Cl: 162 ± 2, -176 ± 2
CCO.ClCC1=CC1 → CCO[C@H]1C[C@@H]1CCl: 169 ± 2, -175 ± 2
C=CCC1=CC1.CO → C=CCC1(OC)CC1: 170 ± 1, -173 ± 1
O=C(O)CC1=CC1.c1cc[nH]c1 → O=C(O)CC1(C2C=CN=C2)CC1: 175 ± 4, -138 ± 4
NCC1=CC1.c1c[nH]cn1 → NCC1(C2N=CC=N2)CC1: 183 ± 3, -148 ± 3
FC(F)(F)C1=CC1.c1ccncc1 → FC(F)(F)C1=C[C@H]1[C@H]1C=CC=NC1: 189 ± 4, 33 ± 4
CNC.N#CCC1=CC1 → CN(C)C(=N)CC1=CC1: 192 ± 3, -60 ± 3
F.N#CCC1=CC1 → N=C(F)CC1=CC1: 195 ± 2, -18 ± 2
Nc1ccc(C2=CC2)cc1.O=CO → NC1=C[C@H](OC=O)[C@@H](C2=CC2)C=C1: 224 ± 4, 96 ± 4
C1=C(c2ccco2)C1.CO → CO[C@H]1C=CO[C@@H]1C1=CC1: 261 ± 2, 25 ± 2
C1=CC1.O=P(O)(O)O → O[PH](O)(O)OC1C=C1: 261 ± 2, 133 ± 2
C1=CC1.c1ccoc1 → C1=CC(C2C=C2)OC1: 268 ± 1, -22 ± 1
C1=C(c2ccco2)C1.CO → OCC1C/C1=C1/CC=CO1: 279 ± 2, -89 ± 2
N.N#Cc1ccc(C2=CC2)cc1 → N#CC1=CCC(N)(C2=CC2)C=C1: 292 ± 4, 95 ± 4
F.Fc1ccc(C2=CC2)cc1 → F[C@H]1C=CC(C2=CC2)=C[C@@H]1F: 295 ± 3, 94 ± 3
CP(C)C1=CC1.Oc1ccccc1 → CP(CC1C=CCC=C1O)C1=CC1: 340 ± 4, 48 ± 4